Isomers by computed energy, kcal/mol (gas phase, no zero-point energy; best shapes found; ±0.6 kcal/mol)

O=C(O)C1(F)N=CCN1 < O=C1NCC(O)N=C1F < NCC1N=C(F)C(=O)O1 < O[C@@]12NC[C@@H](N=C1F)O2 < O=C(O)NC/C=N\[C]F
0, 1, 4, 23, 41